[4+2] cycloaddition, calculated reaction energy and barrier (electronic energies, gas phase; relative to separate molecules; ±0.04 eV)

reaction energy, barrier in eV
C1=CNOC1.C=CC1=NC1C>>C[C@H]1C2=CC[C@@H]3NOC[C@@H]3N21  -1.20  1.08
C#CC(=C)O.SC1=CC1Br>>OC1=C=C[C@H]2[C@H](Br)[C@@]2(S)C1  -1.89  0.88
N#CC(=S)CF.O=CC(O)CF>>O[C@H](CF)[C@H]1N=C=C(CF)SO1  1.19  1.41
C/C=C1/CN1S.CC#CC=C=N>>CC1=C=CC(=N)[C@H](C)[C@@]12CN2S  -1.54  1.43
C=CNC(O)O.Cc1csc(Br)c1>>CC1=C[C@]2(Br)S[C@H]1C[C@H]2NC(O)O  -0.46  1.34
C1N=C1C1CO1.S=C/C=C\Cl>>Cl[C@H]1C=CS[C@@]2([C@H]3CO3)CN12  -1.80  0.63